Loss of water, calculated (gas phase, electronic energies; products apart; closed-shell steps only)

(reaction energy, barrier; eV)
- CC=C=C(C)CN(O)S → CC=C=C(C)CN=S.O: -0.41 ± 0.09, 1.75 ± 0.03
- CC(C)(Br)CC(O)O → CC(C)(Br)CC=O.O: 0.43 ± 0.02, 2.03 ± 0.02
- CC[C@H]1[C@H](O)CN[C@H]1O → CC[C@@H]1C=NC[C@H]1O.O: 0.38 ± 0.03, 2.18 ± 0.03
- C=C([C@H](N)O)[C@H](C)CC → C=C(C=N)C(C)CC.O: 0.52 ± 0.03, 2.25 ± 0.03
- OCc1cnn[nH]1 → C=C1C=NN=N1.O: 1.39 ± 0.02, 2.32 ± 0.02
- CCN(O)C(C)/N=C/CS → C/C=N/C(C)/N=C/CS.O: -1.18 ± 0.03, 2.40 ± 0.03
- OCC1C=CC=C1 → C=C1C=CC=C1.O: 0.26 ± 0.01, 2.48 ± 0.01
- CC[C@](C)(NC)[C@H](N)NO → CCC(C)(NC)C(=N)N.O: -1.66 ± 0.03, 2.64 ± 0.03
- CCC(=C=NC)C(C)O → C=CC(=C=NC)CC.O: 0.49 ± 0.03, 2.82 ± 0.03
- CCP(O)CC → C/C=P/CC.O: 1.51 ± 0.02, 2.84 ± 0.02
- C=C=NCC(C)O → C=C=N/C=C\C.O: 0.54 ± 0.02, 3.04 ± 0.02
- C=C(CCl)C(O)CCC → C=C(/C=C/CC)CCl.O: 0.36 ± 0.03, 3.06 ± 0.03
- C=C1[C@H](CO)C[C@@H](F)[C@]1(C)O → C=C1C(=C)[C@H](F)C[C@H]1CO.O: 0.72 ± 0.03, 3.08 ± 0.03
- OCC1CSC=N1 → C=C1CSC=N1.O: 0.43 ± 0.02, 3.13 ± 0.02
- OCCC1C=CC=C1 → C=CC1C=CC=C1.O: 0.54 ± 0.01, 3.16 ± 0.01
- C=C=NCC(C)O → C=C=NCC=C.O: 0.78 ± 0.02, 3.16 ± 0.02
- C=C1[C@H](CO)C[C@@H](F)[C@]1(C)O → C=C1C[C@@H](F)[C@](C)(O)C1=C.O: 0.49 ± 0.03, 3.17 ± 0.03
- CC1SC=C1NCC#CCO → C=C=C=CNC1=CSC1C.O: 0.51 ± 0.03, 3.19 ± 0.03
- CN[C@H](F)[C@@](C)(O)[C@](C)(O)Br → C=C(Br)[C@](C)(O)[C@@H](F)NC.O: 0.80 ± 0.03, 3.31 ± 0.03
- CC[C@](O)(C#N)[C@@H](C)O → C=CC(O)(C#N)CC.O: 0.80 ± 0.03, 3.35 ± 0.03
- CC[C@](O)(C#N)[C@@H](C)O → C/C=C(/C#N)C(C)O.O: 0.66 ± 0.03, 3.39 ± 0.03
- C#C[C@]1(C=O)N[C@H]1[C@@H](C)O → C#CC1(C=O)N/C1=C/C.O: 0.99 ± 0.03, 3.46 ± 0.03
- CC1(C)C(C)(C)C1(O)O → C=C(C)C(O)=C(C)C.O: 0.31 ± 0.02, 4.18 ± 0.02